Calculated reactions, lowest barriers found (gas phase, no zero-point energy; relative to separate molecules; products apart, ions in contact; closed-shell steps only)

Reactions of O=c1oocc1[SiH3].ON(Cl)CS

| product | reaction energy (eV) | barrier (eV) | kind |
|---|---|---|---|
| ON(Cl)CSC1(O)OOC=C1[SiH3] | +0.31 ± 0.04 | 1.50 ± 0.04 | addition |

Reactions of C[C@H]1C[C@H]([C@H](N)O)C1(N)N

| product | reaction energy (eV) | barrier (eV) | kind |
|---|---|---|---|
| C[C@H]1C[C@H](C=O)C1(N)N.N | +0.50 ± 0.03 | 1.91 ± 0.03 | loss of ammonia |
| C[C@@H](CC[C@H](N)O)C(=N)N | -0.62 ± 0.03 | 2.76 ± 0.03 |  |
| CC1CCC1(N)N.NC=O | +0.10 ± 0.03 | 3.57 ± 0.03 |  |
| CC1CCC1(N)N.N=CO | +0.57 ± 0.03 | 4.29 ± 0.03 |  |

Reactions of NC#CC=S.O=C=C=CN=O

| product | reaction energy (eV) | barrier (eV) | kind |
|---|---|---|---|
| NC1=C=CSON1C=C=C=O | -1.02 ± 0.03 | 0.29 ± 0.04 | [4+2] cycloaddition |

Reactions of CC1(C=C=N)CS1

| product | reaction energy (eV) | barrier (eV) | kind |
|---|---|---|---|
| C/C(=C/C#N)CS | -1.10 ± 0.02 | 1.14 ± 0.02 |  |
| C/C(=C\C#N)CS | -1.09 ± 0.02 | 1.73 ± 0.02 |  |
| C/C(C=S)=C/C=N | -0.39 ± 0.02 | 1.84 ± 0.02 |  |
| C=C(C=C=N)CS | +0.06 ± 0.02 | 2.08 ± 0.02 |  |
| C[C@]1([C@@H]2C=N2)CS1 | +0.74 ± 0.02 | 2.79 ± 0.02 |  |

Reactions of C[C@H]1NC[C@@]1(O)Cl

| product | reaction energy (eV) | barrier (eV) | kind |
|---|---|---|---|
| CC1NCC1=O.Cl | +0.33 ± 0.02 | 1.52 ± 0.02 | loss of hydrogen chloride |
| C[C@]1(Cl)NC[C@H]1O | -0.21 ± 0.02 | 2.67 ± 0.02 |  |
| C=CC(O)(Cl)CN | -0.42 ± 0.02 | 3.03 ± 0.02 |  |
| CNC(C)C(=O)Cl | -0.84 ± 0.02 | 3.36 ± 0.02 |  |
| CC1NC=C1Cl.O | +0.88 ± 0.02 | 3.53 ± 0.02 | loss of water |

Reactions of CC1(F)OCS1.O=C/C=C/O

| product | reaction energy (eV) | barrier (eV) | kind |
|---|---|---|---|
| O/C=C\[C@H](O)C[C@]1(F)OCS1 | -0.51 ± 0.03 | 2.01 ± 0.03 | addition |
| O/C=C\[C@H](O)C[C@@]1(F)OCS1 | -0.33 ± 0.03 | 2.05 ± 0.03 | addition |
| C[C@]1(F)O[C@@H]([C@H](O)/C=C\O)S1 | -0.79 ± 0.03 | 2.07 ± 0.03 | addition |

Reactions of CCOC(=O)CNO

| product | reaction energy (eV) | barrier (eV) | kind |
|---|---|---|---|
| CCOC(=O)C=N.O | -1.03 ± 0.02 | 2.38 ± 0.02 | loss of water |
| CCOC1(O)CNO1 | +1.05 ± 0.02 | 2.41 ± 0.02 |  |
| C=C(O)OCC.N=O | +2.27 ± 0.02 | 2.46 ± 0.02 |  |
| CCO.O=C1CNO1 | +1.16 ± 0.02 | 2.60 ± 0.02 | loss of ethanol |
| C=N.CCOC(=O)O | -1.01 ± 0.02 | 2.80 ± 0.03 |  |
| CCOC(=O)C=[NH2+].[OH-] | +1.05 ± 0.02 | 2.90 ± 0.02 | loss of hydroxide |

Reactions of C/N=C\CC#N.N/C(O)=C(\N)Cl

| product | reaction energy (eV) | barrier (eV) | kind |
|---|---|---|---|
| C/N=C\CC(=N)C(N)(Cl)C(=N)O | -0.52 ± 0.04 | 1.30 ± 0.04 | addition |
| C/N=C\CC(=N)C(N)(O)C(=N)Cl | -0.27 ± 0.04 | 1.36 ± 0.04 | addition |

Reactions of CC/C=C/CO.SN1C=NCO1

| product | reaction energy (eV) | barrier (eV) | kind |
|---|---|---|---|
| C/C=C/[C@H](CO)[C@H]1NCON1S | -0.81 ± 0.04 | 1.43 ± 0.04 | addition |
| CCC(/C=C/O)N1CON(S)C1 | -0.35 ± 0.04 | 2.03 ± 0.04 | addition |

Reactions of C/N=C(/N)C(F)(Cl)SC

| product | reaction energy (eV) | barrier (eV) | kind |
|---|---|---|---|
| CNC(=N)C(F)(Cl)SC | -0.25 ± 0.03 | 1.97 ± 0.03 | [1,3] hydrogen shift |
| C=N/C(N)=C(/F)SC.Cl | +0.81 ± 0.03 | 2.51 ± 0.03 | loss of hydrogen chloride |
| C=N/C(N)=C(\F)Cl.CS | +1.30 ± 0.03 | 2.72 ± 0.03 | loss of methanethiol |
| C/N=C(/N)C(C)(F)SCl | -0.08 ± 0.03 | 2.77 ± 0.03 |  |
| C=N/C(N)=C(/F)Cl.CS | +1.31 ± 0.03 | 2.78 ± 0.03 | loss of methanethiol |
| C/N=C(/N)C(=S)Cl.CF | +0.83 ± 0.03 | 3.71 ± 0.03 | loss of fluoromethane |

Reactions of CC(C)(C)[Br+]CCl

| product | reaction energy (eV) | barrier (eV) | kind |
|---|---|---|---|
| C[Br+]C(C)(C)CCl | -0.15 ± 0.02 | 3.77 ± 0.02 |  |

Reactions of CO/N=C(\CCCN)OC

| product | reaction energy (eV) | barrier (eV) | kind |
|---|---|---|---|
| C=CC/C(=N\OC)OC.N | +0.68 ± 0.03 | 3.13 ± 0.03 | loss of ammonia |
| C.CO/C(=C\CCN)N=O | +1.35 ± 0.03 | 3.48 ± 0.09 | loss of methane |